Calculated reaction energies (electronic energies, gas phase; products apart, ions in contact; closed-shell steps only; machine-learned potential, ±0.5 kcal/mol)

C[CH:2](C#[CH:1])CC[N:3]=[CH2:4] → C[C:2]1=C=[CH:1][CH2:4][NH:3]CC1 (rearrangement): broken C2–H5; formed C1–C4, N3–H5; ΔE -1.1 kcal/mol

CC([C:2]#[CH:1])[CH2:3]C[N:4]=[CH2:5] → C[C@H]1[C:2]2=[CH:1][CH2:5][NH:4]C[C@H:3]12 (rearrangement): broken C3–H6; formed C1–C5, C2–C3, N4–H6; ΔE 0.8 kcal/mol


FC1C/C1=[N:3]\[S:2][CH3:1] → FC1CC1=[NH:3].[CH2:1]=[S:2] (fragmentation): broken C1–H4, S2–N3; formed N3–H4; ΔE 22.0 kcal/mol

CS/N=C1\[CH2:1][CH:2]1[F:3] → CSN=C1[CH:1]=[CH:2]1.[FH:3] (loss of hydrogen fluoride): broken C1–H4, C2–F3; formed F3–H4; ΔE 21.4 kcal/mol


CC(O)P([O:1]C)[SH:2] → CC(O)P([OH+:1]C)[S-:2] ([1,3] hydrogen shift): broken S2–H3; formed O1–H3; ΔE 18.5 kcal/mol

CC(O)[P:2]([O:1]C)[SH:3] → CC(O)[P:2]=[S:3].C[OH:1] (loss of methanol): broken O1–P2, S3–H4; formed O1–H4; ΔE 29.9 kcal/mol

CO[P:1]([SH:2])[CH:3](C)[OH:4] → CO[P:1]([CH:3](C)[SH:2])[OH:4] (rearrangement): broken P1–S2, C3–O4; formed P1–O4, S2–C3; ΔE -10.9 kcal/mol

CO[P:1](S)[CH:2](O)[CH3:3] → CO[PH:1]S.O[CH:2]=[CH2:3] (fragmentation): broken P1–C2, C3–H4; formed P1–H4; ΔE 29.5 kcal/mol

COP(S)[CH:1]([CH3:2])[OH:3] → COP(S)[CH:1]=[CH2:2].[OH2:3] (loss of water): broken C1–O3, C2–H4; formed O3–H4; ΔE 15.2 kcal/mol

CO[P:1]([SH:2])[CH:3](C)O → CO[PH:1][C:3](C)(O)[SH:2] (rearrangement): broken P1–S2, C3–H4; formed P1–H4, S2–C3; ΔE 19.5 kcal/mol


C=CO/[C:1](C)=C\[O:2]/[CH:3]=[CH:4]/C → C=CO[CH:1](C)C=[O:2].C[C:4]#[CH:3] (fragmentation): broken O2–C3, C4–H5; formed C1–H5; ΔE 18.6 kcal/mol

C/C=C/O/C=[C:3](\[O:2]C=[CH2:1])[CH3:4] → C([CH3:1])=[O:2].C/C=C/OC=[C:3]=[CH2:4] (loss of acetaldehyde): broken O2–C3, C4–H5; formed C1–H5; ΔE 22.1 kcal/mol

C/C=C/O/C=C(/C)[O:3][CH:2]=[CH2:1] → C/C=C/O/C=C(/C)[OH:3].[CH:1]#[CH:2] (loss of acetylene): broken C1–H4, C2–O3; formed O3–H4; ΔE 26.6 kcal/mol


C[N:1]1[C:2](=O)[O:3][C:4]12CN2 → C/[N:1]=[C:4]1\CN1.O=[C:2]=[O:3] (retro-[2+2] cycloaddition): broken N1–C2, O3–C4; ΔE -3.2 kcal/mol

C[N:1]1[C:2](=O)[O:3][C:4]12CN2 → C1N[C:4]1=[O:3].C[N:1]=[C:2]=O (retro-[2+2] cycloaddition): broken N1–C4, C2–O3; ΔE 12.5 kcal/mol


[NH2+]=C(CCBr)O[CH2:1][O:2][CH3:3] → [CH4:3].[NH2+]=C(CCBr)O[CH:1]=[O:2] (loss of methane): broken C1–H4, O2–C3; formed C3–H4; ΔE 4.8 kcal/mol